Loss of hydrogen sulfide, calculated (electronic energies, gas phase; products apart; closed-shell steps only; machine-learned potential, ±0.5 kcal/mol)

(barrier, reaction energy; kcal/mol)
C=C(C)C(O)([SiH3])S → C=C(C)C(=O)[SiH3].S: 39.1, +10.2
C=C(N)N(S)CBr → CC(=N)/N=C\Br.S: 48.1, +0.3
C#CNC(S)CC → C#C/N=C/CC.S: 51.2, +15.7
C[C@@]1(S)SC[C@H](S)[C@@H]1O → C=C1SC[C@H](S)[C@@H]1O.S: 55.0, +19.0
COC/C=N/CS → C=N/C=C/OC.S: 63.8, +15.2
CCC(S)[SiH2]NC → CC/C=[SiH]\NC.S: 85.8, +39.8